Calculated relative energies of isomers, kJ/mol (gas phase, electronic energies; best shapes found; machine-learned potential, ±3 kJ/mol)

| isomer | energy |
|---|---|
| CCCC1SC=CS1 | 0 |
| CC/C=C/SCC=S | 85 |
| C=CSC(C=S)CC | 87 |

| isomer | energy |
|---|---|
| C#CCC(=O)OC(=O)CS(C)=O | 0 |
| C#C/C=C(/O)OC(=O)CS(C)=O | 38 |
| C#CCC(=O)O/C(O)=C/S(C)=O | 44 |
| C#CCC(=O)O/C([O-])=C\[S+](C)O | 53 |
| C#CCC(=O)O/C([O-])=C/[S+](C)O | 54 |
| C#CCC(=O)OC1(O)C[S+]([CH2-])O1 | 117 |
| C#CCC(=O)OC(=O)C[S+]([CH2-])O | 124 |

| isomer | energy |
|---|---|
| NN1CCSN(P)C1=O | 0 |
| NNC1CSN(P)C1=O | 23 |
| NN(P)C1CSN=C1O | 68 |
| NNC1(O)C=CSN1P | 101 |
| NN1[C@@H]2CSN(P)[C@@]21O | 189 |
| NN1C(=O)C1CSNP | 208 |

| isomer | energy |
|---|---|
| CCOC1NC(=S)C=CO1 | 0 |
| C#CC(S)NC(=O)OCC | 65 |
| CCOC1NC(S)=C=CO1 | 239 |
| CCOC1[NH2+]C([S-])=C=CO1 | 304 |